Easiest reactions found, calculated (gas phase, no zero-point energy; relative to separate molecules; products apart, ions in contact; closed-shell steps only)

**C=C1PCC1=S.N#CSC1=CC1**

| product | reaction energy (eV) | barrier (eV) |
|---|---|---|
| N#CS[C@@]12C[C@@H]1CC1=C(CP1)S2 | -2.93 ± 0.04 | 0.24 ± 0.04 |
| N#CSC1(CC2=PCC2=S)CC1 | -2.70 ± 0.04 | 0.53 ± 0.04 |
| C1=C(SC2=NSC3=C(C2)PC3)C1 | -1.09 ± 0.04 | 0.98 ± 0.04 |
| C=C[C@@]1(SC#N)S[C@]12CPC2=C | -2.42 ± 0.04 | 1.01 ± 0.04 |
| C=C1PC=C1SC(=N)SC1=CC1 | -0.44 ± 0.04 | 1.13 ± 0.04 |
| CC1(C2(SC#N)C=C2)PCC1=S | -1.35 ± 0.04 | 1.40 ± 0.04 |
| N#CSC1=CC1CC1=C(S)CP1 | -1.11 ± 0.04 | 1.64 ± 0.04 |

---

**O=C(C[SiH3])/N=C\CF**

| product | reaction energy (eV) | barrier (eV) |
|---|---|---|
| O/C(C[SiH3])=N\C=C\F | 0.28 ± 0.02 | 1.42 ± 0.02 |
| C=[SiH2].O=C=NCCF | 1.33 ± 0.02 | 2.15 ± 0.02 |
| OC(=C\[SiH3])/N=C\CF | 0.59 ± 0.02 | 2.75 ± 0.02 |
| FCC/N=C1/OC1[SiH3] | 1.52 ± 0.02 | 3.14 ± 0.02 |
| C[SiH3].O=C=N/C=C/F | 0.47 ± 0.02 | 3.24 ± 0.02 |

---

**C#CCCC(=O)/N=C\P(C)C**

| product | reaction energy (eV) | barrier (eV) |
|---|---|---|
| C#CCCC1=NC(C)P(C)O1 | -0.96 ± 0.03 | 2.34 ± 0.03 |
| CP(C)C1C=C2CCC(=N1)O2 | 1.24 ± 0.03 | 2.86 ± 0.03 |
| C#CCCC1(O)CP(C)C=N1 | -0.15 ± 0.03 | 2.90 ± 0.03 |
| C#CCC=C=O.CP(C)C=N | 1.50 ± 0.03 | 3.11 ± 0.03 |

---

**CC(C)(C)[n+]1ccccc1Br**

| product | reaction energy (eV) | barrier (eV) |
|---|---|---|
| C.C=C(C)[n+]1ccccc1Br | 0.68 ± 0.03 | 4.68 ± 0.09 |

---

**C#CC/C=N/C(=O)CC1CCC1**

| product | reaction energy (eV) | barrier (eV) |
|---|---|---|
| C1=C2CC2N=C(CC2CCC2)O1 | 0.72 ± 0.04 | 1.88 ± 0.04 |
| C#C/C=C\NC(=O)CC1CCC1 | -0.60 ± 0.04 | 2.82 ± 0.04 |

---

**CC(=O)/N=C\CC#N**

| product | reaction energy (eV) | barrier (eV) |
|---|---|---|
| C/C(O)=N/C=C/C#N | 0.04 ± 0.02 | 1.22 ± 0.02 |

---

**O=C(O)C/C=N/C(=O)CCl**

| product | reaction energy (eV) | barrier (eV) |
|---|---|---|
| C=CNC(=O)CCl.O=C=O | -0.67 ± 0.03 | 0.92 ± 0.03 |
| O=C(O)/C=C/NC(=O)CCl | -0.59 ± 0.03 | 2.64 ± 0.03 |
| O=C(O)/C=C\NC(=O)CCl | -0.78 ± 0.03 | 2.65 ± 0.03 |
| O=C(O)C/C=N/C(O)=C\Cl | 0.62 ± 0.03 | 2.84 ± 0.03 |
| O=C(CCl)/N=C/C=C(O)O | 0.70 ± 0.03 | 2.87 ± 0.03 |
| O=C(O)CC/N=C1/OC1Cl | 1.46 ± 0.03 | 3.20 ± 0.03 |

---

**CN[C@]1(S)[C@@H]2C(=O)[C@@H]21**

| product | reaction energy (eV) | barrier (eV) |
|---|---|---|
| CN/C(S)=C\C=C=O | -1.19 ± 0.02 | 1.03 ± 0.02 |
| C[NH2+][C@]1([S-])[C@@H]2C(=O)[C@@H]21 | 0.58 ± 0.02 | 1.15 ± 0.03 |